Dissociation, calculated reaction energy (electronic energies, gas phase; products apart, ions in contact; closed-shell steps only)

reaction energy in kJ/mol
N=C([O-])Cc1ccc(C(F)(F)F)cc1 → N=C=O.[CH2-]c1ccc(C(F)(F)F)cc1: 79 ± 4
N#CSC1C=CCN1 → C1=CC[NH+]=C1.N#C[S-]: 19 ± 2
CC/C(=C/O)OCl → CCC(=O)C=[OH+].[Cl-]: 6 ± 9
C=NC#CC=C=O → C#C[C]N=C.[C-]#[O+]: 134 ± 2
C=C(CON)N(S)OC → C=C(CON)N=[SH+].C[O-]: 152 ± 9
CC(Cl)(OCN)SN → C/C(Cl)=[O+]\CN.N[S-]: 248 ± 9
CNC(C)(Cl)N=C(C)C → CNC(C)=[N+]=C(C)C.[Cl-]: -22 ± 3
CN[C@@](C)(Cl)[C@@H](C)F → C/[NH+]=C(\C)C(C)F.[Cl-]: 27 ± 2